Calculated reactions, lowest barriers found (gas phase, no zero-point energy; reactants and products apart; from a machine-learned potential)

From C=P.O=C(Cl)C[SiH3]
1. CPO/C(Cl)=C\[SiH3]; Ea = 25.1 ± 0.5 kcal/mol, ΔE = -16.9 ± 0.5 kcal/mol
2. O=C(C[SiH3])CPCl; Ea = 26.8 ± 0.5 kcal/mol, ΔE = -38.2 ± 0.5 kcal/mol
3. O=C(Cl)C[SiH2]CP; Ea = 35.7 ± 0.5 kcal/mol, ΔE = -35.6 ± 0.5 kcal/mol
4. [SiH3]/C=C(/Cl)OCP; Ea = 36.5 ± 0.5 kcal/mol, ΔE = 5.1 ± 0.5 kcal/mol
5. C=C(Cl)OPC[SiH3]; Ea = 36.6 ± 0.5 kcal/mol, ΔE = -14.7 ± 0.5 kcal/mol
6. [SiH3]/C=C(\Cl)OCP; Ea = 37.1 ± 0.5 kcal/mol, ΔE = 5.3 ± 0.5 kcal/mol
7. CPOC1(Cl)C[SiH2]1; Ea = 44.8 ± 0.5 kcal/mol, ΔE = -1.0 ± 0.5 kcal/mol

From C=P.CCC(=O)Cl
1. CCC(=O)CPCl; Ea = 24.9 ± 0.5 kcal/mol, ΔE = -37.8 ± 0.5 kcal/mol
2. C/C=C(/Cl)OPC; Ea = 25.9 ± 0.5 kcal/mol, ΔE = -15.6 ± 0.5 kcal/mol
3. CCC(=O)PCCl; Ea = 32.0 ± 0.5 kcal/mol, ΔE = -16.2 ± 0.5 kcal/mol
4. C=PCl.CCC=O; Ea = 36.1 ± 0.5 kcal/mol, ΔE = -10.6 ± 0.5 kcal/mol
5. C=PC(O)(Cl)CC; Ea = 42.8 ± 0.5 kcal/mol, ΔE = -6.9 ± 0.5 kcal/mol
6. CCC(=O)C=P.Cl; Ea = 46.0 ± 0.5 kcal/mol, ΔE = -1.5 ± 0.5 kcal/mol

From C=P.Nc1ccc(CC(=O)Cl)cc1
1. NC1=C[C@H]2PC[C@@H]1C=C2CC(=O)Cl; Ea = 20.5 ± 1.0 kcal/mol, ΔE = -8.8 ± 0.9 kcal/mol
2. N[C@@]12C=C[C@@](CC(=O)Cl)(C=C1)CP2; Ea = 22.4 ± 1.0 kcal/mol, ΔE = -0.9 ± 1.0 kcal/mol
3. CPC1C=C(CC(=O)Cl)C=CC1=N; Ea = 24.1 ± 0.9 kcal/mol, ΔE = -3.7 ± 0.9 kcal/mol

From C=P.O=C(Cl)CC(F)(F)F
1. CPO/C(Cl)=C\C(F)(F)F; Ea = 26.1 ± 0.7 kcal/mol, ΔE = -15.3 ± 0.7 kcal/mol
2. CPO/C(Cl)=C/C(F)(F)F; Ea = 27.6 ± 0.7 kcal/mol, ΔE = -14.0 ± 0.7 kcal/mol
3. O=C(CPCl)CC(F)(F)F; Ea = 28.2 ± 0.7 kcal/mol, ΔE = -39.5 ± 0.7 kcal/mol
4. FC(F)(F)/C=C(/Cl)OCP; Ea = 38.2 ± 0.7 kcal/mol, ΔE = 6.4 ± 0.7 kcal/mol
5. C=PCl.O=CCC(F)(F)F; Ea = 39.5 ± 0.8 kcal/mol, ΔE = -13.3 ± 0.7 kcal/mol
6. C=PC(O)(Cl)CC(F)(F)F; Ea = 42.2 ± 0.7 kcal/mol, ΔE = -8.0 ± 0.7 kcal/mol

From C=P.CC(=O)CC(=O)Cl
1. CPO/C(C)=C\C(=O)Cl; Ea = 21.3 ± 0.6 kcal/mol, ΔE = -27.1 ± 0.6 kcal/mol
2. CC(=O)CC(=O)CPCl; Ea = 24.4 ± 0.6 kcal/mol, ΔE = -39.8 ± 0.6 kcal/mol
3. C=C(CC(=O)Cl)OPC; Ea = 25.1 ± 0.6 kcal/mol, ΔE = -24.2 ± 0.6 kcal/mol
4. CPO/C(Cl)=C/C(C)=O; Ea = 26.1 ± 0.6 kcal/mol, ΔE = -17.6 ± 0.6 kcal/mol
5. C=C(CC(=O)Cl)OCP; Ea = 36.0 ± 0.6 kcal/mol, ΔE = -4.1 ± 0.6 kcal/mol
6. C=PCl.CC(=O)CC=O; Ea = 36.7 ± 0.7 kcal/mol, ΔE = -12.2 ± 0.6 kcal/mol
7. CC(=O)/C=C(\Cl)OCP; Ea = 38.2 ± 0.6 kcal/mol, ΔE = 3.6 ± 0.6 kcal/mol

From C=CCCC(=O)Cl.P
1. C=CCCC(=O)[PH3]Cl; Ea = 22.5 ± 0.6 kcal/mol, ΔE = 10.6 ± 0.6 kcal/mol
2. C=CCCC(O)(P)Cl; Ea = 47.5 ± 0.6 kcal/mol, ΔE = -4.8 ± 0.6 kcal/mol
3. O=C(Cl)CCCCP; Ea = 47.9 ± 0.6 kcal/mol, ΔE = -25.4 ± 0.6 kcal/mol
4. C=CCCC(=O)P.Cl; Ea = 48.7 ± 0.6 kcal/mol, ΔE = 2.3 ± 0.6 kcal/mol
5. C=CCCC=O.PCl; Ea = 52.1 ± 0.6 kcal/mol, ΔE = -2.1 ± 0.6 kcal/mol